Addition, calculated barrier and reaction energy (electronic energies, gas phase; relative to separate molecules; closed-shell steps only; machine-learned potential)

barrier, reaction energy in kJ/mol
C=C(Cl)C=C=O.NOC(N)Cl | C=C(Cl)/C=C(/O)NC(Cl)ON | 145 ± 3 | -67 ± 3
BrC(Br)C1CC1.CC(=C=S)N=O | C/C(=N/O)C(=S)C(Br)(Br)C1CC1 | 148 ± 4 | -139 ± 4
CC1CN=NO1.CN=C=NC#N | C/N=C(\CC1CN=NO1)N=C=N | 309 ± 4 | -67 ± 4
CC(=N)OC=O.N=CC#CN=S | C=C(NSNC#CC=N)OC=O | 63 ± 9 | -105 ± 9
O=C1C=NOC1.ONCOP | ONCOPOC1C=NOC1 | 205 ± 3 | -119 ± 3
NC(Cl)C(=O)O.O=CC1=C(Br)C1 | N/C(Cl)=C(\O)OC(O)C1=C(Br)C1 | 179 ± 4 | 63 ± 4
O=C(Cc1ccc([N+](=O)[O-])cc1)OO.O=[O+][O-] | O=C(Cc1ccc([N+](=O)[O-])c(OOO)c1)OO | 158 ± 10 | -159 ± 5
CC(=O)OO.COO | COOC(C)(O)OO | 158 ± 1 | -12 ± 2
C=CC(N)CC.NN1C/C1=C/O | CC[C@H](N)CC[C@@]1(C=O)CN1N | 132 ± 4 | -188 ± 4
CCNC1=CC1.N#CCC=N | CCNC1(NCCC#N)C=C1 | 131 ± 3 | -63 ± 3
O=C(Cc1cccs1)OO.O=COO | O=COO[C@H]1C=C[C@H](CC(=O)OO)S1 | 221 ± 4 | 18 ± 4
CC(=N)OC=O.N=CC#CN=S | C=C(NC(N)C#CN=S)OC=O | 145 ± 9 | -24 ± 9
CC1C=NC=N1.N=CC(O)F | C[C@H]1NC=N[C@H]1C(=N)[C@@H](O)F | 223 ± 3 | -100 ± 3
CCO/C=N/C.CS/C(P)=C/F | C/N=C/OCC[C@H](F)[C@@H](P)SC | 358 ± 4 | -94 ± 4
CNCC1=CC1.O=C1BOC1F | CN/C=C1/C[C@H]1[C@]1(O)BO[C@H]1F | 73 ± 4 | -170 ± 4
C=CC(=C)C.O=C(CF)OO | C=C(C)CCO/C(=C/F)OO | 223 ± 3 | 76 ± 3
C=N/C(O)=C/Br.N[SiH2]CF | N[SiH](CF)C/N=C(/O)CBr | 124 ± 3 | -159 ± 3
C1=NSCN1.[SiH3]CC(=S)Cl | [SiH3]CC(Cl)SN1C=NCS1 | 166 ± 3 | -18 ± 3
C1=NSCN1.[SiH3]CC(=S)Cl | [SiH3]C[C@](S)(Cl)[C@@H]1NC=NS1 | 218 ± 3 | -91 ± 3
CS(=O)(=O)CC(=O)OO.P | CS(=O)(=O)CC(OO)OP | 289 ± 3 | -19 ± 3
CS(=O)(=O)CC(=O)OO.P | C[SH](=O)(CC(=O)OO)OP | 315 ± 3 | 210 ± 3
C=CCOC=N.S=CCCl | CC(COC=N)S/C=C/Cl | 110 ± 3 | -102 ± 3
Br.CS(=O)(=O)CC(=O)OO | CS(=O)(=O)CC(O)(Br)OO | 110 ± 3 | 1 ± 3
NCC(=O)OO.c1cc[nH]c1 | NCC(=O)OOC1CC=CN1 | 179 ± 4 | 16 ± 3
C=CC1N=C1C.CC1(S)C=C1 | C=CC1=N[C@]1(C)[C@@H]1C[C@]1(C)S | 99 ± 3 | -223 ± 3